Isomers by computed energy, kJ/mol (gas phase, no zero-point energy; best shapes found; machine-learned potential, ±2 kJ/mol)

CCC(=O)C(=N)N < CCC(=[NH2+])C(=N)[O-] < CCC1(N)NC1=O < CCC1([NH3+])N=C1[O-]
0, 81, 130, 229

CC1=CSC(C)C1 < C=C1CSC(C)C1 < C[C@@]12CS[C@@H](C1)C2 < C=CSCC(=C)C < CSC1C=C(C)C1
0, 20, 54, 97, 120